Computed reactant, transition state and product (electronic energies, gas phase; ±0.6 kcal/mol)

CC1(COP)OCN1O → C/C(COP)=N/O.C=O (retro-[2+2] cycloaddition)

Reactant (Å):
C 0.108 1.244 -1.406
C 0.004 0.492 -0.113
C 1.038 -0.615 0.030
O 0.846 -1.567 -1.003
P -0.215 -2.794 -0.684
O -1.320 -0.041 0.116
C -1.267 0.474 1.451
N -0.140 1.349 1.098
O 0.943 1.193 2.012
H 0.063 0.552 -2.244
H -0.704 1.963 -1.476
H 1.060 1.774 -1.440
H 0.953 -1.084 1.012
H 2.043 -0.211 -0.079
H -1.292 -2.441 -1.531
H 0.329 -3.694 -1.628
H -0.984 -0.283 2.188
H -2.182 0.988 1.736
H 1.178 2.101 2.216

Transition state (Å), 45.8 kcal/mol above it:
C -0.478 0.934 -1.159
C 0.199 0.470 0.072
C 1.209 -0.620 -0.009
O 1.249 -1.211 -1.285
P 0.573 -2.720 -1.422
O -1.531 -0.399 1.054
C -1.425 0.840 1.499
N 0.121 1.211 1.183
O 0.958 0.664 2.193
H -0.904 0.086 -1.684
H -1.235 1.680 -0.947
H 0.293 1.371 -1.799
H 0.952 -1.331 0.784
H 2.189 -0.197 0.224
H -0.619 -2.394 -2.120
H 1.255 -3.059 -2.610
H -1.537 1.010 2.582
H -1.948 1.638 0.950
H 1.141 1.428 2.745

Product (Å), at -4.2 kcal/mol:
C -0.001 1.293 -1.388
C 0.601 0.916 -0.078
C 1.244 -0.433 0.100
O 1.123 -1.211 -1.078
P 0.224 -2.590 -0.990
O -2.011 -0.624 0.341
C -2.067 -0.232 1.482
N 0.549 1.775 0.867
O 1.142 1.245 2.043
H -0.805 0.602 -1.636
H -0.392 2.304 -1.332
H 0.742 1.228 -2.182
H 0.800 -0.943 0.960
H 2.304 -0.295 0.318
H -0.839 -2.255 -1.865
H 0.927 -3.290 -1.995
H -1.167 -0.134 2.107
H -3.027 0.049 1.942
H 1.112 1.998 2.635

Changing bonds at start, saddle and product (Å; atoms numbered as listed): C2-O6 1.45, 2.17, 3.06; C7-N8 1.47, 1.62, 3.35


CC(N)(Br)C1=CC1 → CC(=[NH2+])C1=CC1.[Br-] (dissociation)

Reactant (Å):
C 0.607 1.012 1.425
C -0.340 0.207 0.567
N -1.478 0.944 0.193
Br -0.858 -1.442 1.702
C 0.299 -0.395 -0.611
C 1.358 -0.682 -1.297
C 0.046 -1.168 -1.870
H 1.456 0.403 1.722
H 0.953 1.867 0.846
H 0.100 1.364 2.322
H -2.102 0.409 -0.395
H -1.982 1.302 0.991
H 2.423 -0.665 -1.421
H -0.375 -0.660 -2.732
H -0.202 -2.222 -1.794

Transition state (Å), 17.3 kcal/mol above it:
C 0.636 1.174 1.346
C -0.248 0.567 0.327
N -1.526 0.501 0.514
Br -0.854 -1.995 1.998
C 0.282 -0.030 -0.852
C 1.326 -0.486 -1.478
C -0.009 -0.890 -2.045
H 1.010 0.335 1.938
H 1.464 1.697 0.877
H 0.085 1.843 2.003
H -2.065 -0.124 -0.068
H -1.890 0.648 1.447
H 2.388 -0.642 -1.515
H -0.348 -0.417 -2.960
H -0.348 -1.908 -1.884

Product (Å), at +5.6 kcal/mol:
C 0.719 0.625 1.455
C -0.144 0.127 0.351
N -1.407 -0.022 0.524
Br -2.486 0.655 3.232
C 0.428 -0.200 -0.929
C 1.464 -0.272 -1.706
C 0.158 -0.724 -2.311
H 1.493 -0.115 1.657
H 1.214 1.540 1.132
H 0.125 0.808 2.348
H -1.959 -0.365 -0.251
H -1.884 0.216 1.509
H 2.516 -0.131 -1.876
H -0.328 -0.083 -3.039
H -0.008 -1.786 -2.452

Changing bonds at start, saddle and product (Å; atoms numbered as listed): C2-Br4 2.07, 3.12, 3.75